Loss of ammonia: 12 computed examples (electronic energies, gas phase; closed-shell steps only; from a machine-learned potential, ±0.6 kcal/mol)

barrier in kcal/mol
- C[C@]1(S)CC[C@@H](N)[C@@H]1N → CC1(S)CCC=C1N.N: 69.2
- CC(=N)CC1(N)CCO1 → CC(=N)/C=C1/CCO1.N: 74.0
- CNSN(N)CC(C)=S → CNS/N=C/C(C)=S.N: 58.3
- NC(N)C(=O)OCO → N.N=CC(=O)OCO: 60.4
- C=NC(O)C(=C)NCN → C=NC(=C)C(O)N=C.N: 48.7
- CC(N)(S)CCO → C=C(S)CCO.N: 74.7
- NC(CO)CSS → N.OC/C=C/SS: 59.2
- C[C@]1(S)CC[C@@H](N)[C@@H]1N → C[C@]1(S)CC=C[C@@H]1N.N: 74.3
- NC1C=CCCO1 → C1=CCOC=C1.N: 55.8
- CCC/C=C(\F)CN → C=C(F)/C=C/CC.N: 77.1
- CO[C@H](SC)[C@@H](N)[SiH3] → CO/C(=C\[SiH3])SC.N: 68.8
- CC(N)(CS)CC=O → C/C(=C\C=O)CS.N: 58.5